Isomers by computed energy, kcal/mol (electronic energies, gas phase; best shapes found; machine-learned potential, ±0.5 kcal/mol)

| isomer | energy |
|---|---|
| CC(=O)NCNCl | 0.0 |
| CC1(Cl)NCNO1 | 23.7 |
| CC(=N)ONCCl | 25.0 |
| C=NOC(C)(N)Cl | 25.8 |
| C/C(Cl)=N/CNO | 31.2 |
| C=C(Cl)NCNO | 41.8 |